Computed reactant, transition state and product (electronic energies, gas phase; ±0.6 kcal/mol)

C=C(/C=C/CN)CC → CCC1=CC(CN)C1 (ring closure (ring of 4))

Reactant (Å):
C 0.75 -1.77 0.60
C 0.08 -0.91 -0.17
C -0.19 0.48 0.26
C 0.68 1.24 0.93
C -0.45 -1.25 -1.54
C -0.21 -2.68 -2.00
C 0.41 2.64 1.39
N -0.97 3.05 1.16
H 0.97 -2.78 0.27
H 1.07 -1.49 1.59
H -1.13 0.91 -0.04
H 1.65 0.84 1.18
H -0.02 -0.55 -2.26
H -1.53 -1.05 -1.54
H 0.86 -2.90 -2.06
H -0.66 -3.40 -1.32
H -0.64 -2.84 -2.99
H 0.72 2.72 2.44
H 1.06 3.32 0.84
H -1.10 4.01 1.43
H -1.59 2.50 1.73

Transition state (Å), 43.2 kcal/mol above it:
C 0.28 -0.97 0.61
C -0.25 -0.45 -0.62
C -0.18 0.91 -0.46
C 0.78 1.11 0.57
C -0.70 -1.25 -1.81
C -0.09 -2.65 -1.86
C 0.68 2.18 1.62
N -0.71 2.57 1.84
H 0.86 -1.89 0.65
H -0.23 -0.73 1.53
H -0.78 1.69 -0.92
H 1.79 0.75 0.39
H -0.48 -0.71 -2.72
H -1.79 -1.35 -1.77
H 1.00 -2.60 -1.91
H -0.36 -3.23 -0.98
H -0.44 -3.19 -2.74
H 1.20 1.83 2.52
H 1.23 3.07 1.28
H -0.78 3.24 2.59
H -1.25 1.76 2.11

Product (Å), at 8.5 kcal/mol:
C 0.40 -0.55 0.72
C -0.15 -0.28 -0.67
C 0.36 0.95 -0.74
C 1.01 0.89 0.63
C -0.95 -1.14 -1.58
C -0.23 -2.45 -1.92
C 0.59 1.89 1.68
N -0.85 2.13 1.66
H 1.14 -1.36 0.80
H -0.34 -0.69 1.50
H 0.32 1.73 -1.49
H 2.11 0.86 0.59
H -1.17 -0.59 -2.49
H -1.91 -1.38 -1.11
H 0.70 -2.25 -2.44
H 0.01 -3.01 -1.02
H -0.85 -3.08 -2.56
H 0.96 1.54 2.66
H 1.09 2.84 1.48
H -1.11 2.75 2.42
H -1.36 1.27 1.80

Changing bonds at start, saddle and product (Å; atoms numbered as listed): C1-C4 3.03, 2.14, 1.57


CC1(C(=O)O)CC[SiH2]C1 → CCC1(C)C[SiH2]OC1=O

Reactant (Å):
C -2.08 0.25 -0.69
C -0.59 0.29 -0.36
C 0.07 1.30 -1.29
O -0.54 2.11 -1.94
O 1.42 1.31 -1.34
C 0.01 -1.13 -0.52
C 1.34 -1.31 0.24
Si 1.21 -0.11 1.70
C -0.36 0.74 1.11
H -2.52 1.24 -0.59
H -2.25 -0.08 -1.72
H -2.59 -0.43 -0.01
H 1.79 0.58 -0.84
H -0.72 -1.82 -0.08
H 0.09 -1.40 -1.57
H 1.46 -2.34 0.57
H 2.21 -1.12 -0.39
H 1.03 -0.81 2.99
H 2.38 0.78 1.80
H -1.20 0.38 1.71
H -0.36 1.83 1.20

Transition state (Å), 48.8 kcal/mol above it:
C -2.11 0.43 -0.77
C -0.67 0.30 -0.32
C 0.27 1.23 -1.10
O -0.06 1.82 -2.10
O 1.47 1.26 -0.55
C -0.16 -1.15 -0.52
C 1.31 -1.27 -0.08
Si 1.34 0.26 1.44
C -0.46 0.64 1.17
H -2.47 1.45 -0.60
H -2.20 0.22 -1.83
H -2.75 -0.26 -0.22
H 1.72 -0.08 -0.23
H -0.79 -1.82 0.06
H -0.26 -1.43 -1.57
H 1.51 -2.02 0.69
H 1.98 -1.51 -0.90
H 1.47 -0.74 2.53
H 2.44 1.20 1.68
H -1.10 0.03 1.81
H -0.68 1.69 1.35

Product (Å), at -28.4 kcal/mol:
C -1.89 0.81 -0.69
C -0.53 0.28 -0.24
C 0.57 1.11 -0.93
O 0.57 1.38 -2.09
O 1.58 1.48 -0.10
C -0.36 -1.17 -0.73
C 0.97 -1.82 -0.38
Si 1.37 1.04 1.50
C -0.36 0.38 1.30
H -2.02 1.85 -0.38
H -1.97 0.77 -1.77
H -2.68 0.21 -0.24
H 1.81 -1.26 -0.78
H -1.19 -1.75 -0.31
H -0.49 -1.16 -1.81
H 1.10 -1.91 0.70
H 1.02 -2.82 -0.80
H 2.40 0.06 1.88
H 1.50 2.24 2.34
H -0.55 -0.57 1.79
H -1.07 1.10 1.70

Bond lengths, start to saddle to product (Å; atoms in order): O5-H13 0.96, 1.40, 2.83; C7-Si8 1.89, 2.16, 3.45; O5-Si8 3.37, 2.23, 1.67; C7-H13 2.22, 1.27, 1.09